Calculated relative energies of isomers, kJ/mol (gas phase, no zero-point energy; best shapes found; ±2 kJ/mol)

| isomer | energy |
|---|---|
| CC(/N=C/F)C(N)=O | 0 |
| C=NC(CF)C(N)=O | 40 |
| C=NCC(F)C(N)=O | 43 |
| NC(=O)C1CN1CF | 80 |
| N/C(O)=C\C/N=C\F | 103 |
| N/C(O)=C/C/N=C\F | 105 |
| N/C(O)=C/C/N=C/F | 106 |
| N=C(O)C1CN1CF | 132 |
| N/C(O)=C1/CN1CF | 248 |

| isomer | energy |
|---|---|
| C=CN(C)[C@H](C(=C)F)[Si@H](C)F | 0 |
| C[C@H]1C=C(F)[C@H]([SiH2]CF)N1C | 213 |
| C/N=C\CC/C(F)=C/[SiH2]CF | 217 |
| C=CN(C)C([SiH2]CF)C(=C)F | 264 |